Calculated start, saddle point and product (gas phase, no zero-point energy; ±0.6 kcal/mol)

N[C@]12CC[C@H](CS1)O2 → NC1=CCC(CS)O1

Start (Å)
N 1.34 -0.32 1.97
C 0.58 -0.20 0.78
C -0.94 -0.24 0.96
C -1.41 0.47 -0.32
C -0.08 0.93 -0.95
C 0.53 -0.17 -1.82
S 1.03 -1.42 -0.59
O 0.79 1.05 0.17
H 2.32 -0.45 1.76
H 1.01 -1.09 2.53
H -1.19 0.33 1.85
H -1.31 -1.26 1.06
H -1.96 -0.19 -0.99
H -2.04 1.32 -0.09
H -0.12 1.89 -1.46
H 1.41 0.19 -2.35
H -0.19 -0.58 -2.52

Saddle point (Å), 34.1 kcal/mol above the start
N 1.31 0.32 2.18
C 0.50 0.34 1.13
C -0.78 -0.27 0.98
C -1.36 0.42 -0.24
C -0.08 0.67 -1.03
C 0.35 -0.49 -1.90
S 0.32 -2.13 -1.08
O 0.95 0.88 0.04
H 2.27 0.56 2.05
H 1.04 -0.19 2.99
H -1.38 -0.45 1.87
H -0.39 -1.31 0.42
H -2.01 -0.26 -0.80
H -1.89 1.34 -0.00
H -0.08 1.61 -1.59
H 1.35 -0.28 -2.27
H -0.33 -0.49 -2.75

Product (Å), 12.0 kcal/mol from the start
N 1.17 0.44 2.41
C 0.30 0.39 1.33
C -1.03 0.28 1.25
C -1.42 0.33 -0.20
C -0.08 0.60 -0.89
C 0.30 -0.35 -2.01
S 0.36 -2.08 -1.50
O 0.94 0.53 0.13
H 2.08 0.08 2.19
H 0.79 0.03 3.24
H -1.69 0.14 2.08
H 1.29 -1.91 -0.55
H -1.85 -0.62 -0.54
H -2.14 1.12 -0.43
H -0.04 1.62 -1.28
H 1.25 -0.06 -2.44
H -0.46 -0.30 -2.79

Changing bonds at start, saddle and product (Å; atoms numbered as listed): C2–S7 1.89, 3.31, 3.76; C3–H12 1.09, 1.24, 3.66; S7–H12 2.87, 1.85, 1.34


CCC[C@H]1C=NC[C@@H](C)S1 → C=N/C=C/CCC.CC=S (retro-[4+2] cycloaddition)

Start (Å)
C -3.35 -0.25 0.08
C -2.59 0.91 0.72
C -1.29 0.49 1.41
C -0.04 0.63 0.55
C 1.22 0.33 1.31
N 2.39 0.35 0.80
C 2.41 0.65 -0.62
C 1.65 -0.40 -1.44
C 2.31 -1.77 -1.35
S -0.09 -0.50 -0.89
H -3.65 -0.97 0.84
H -4.26 0.11 -0.41
H -2.75 -0.77 -0.66
H -2.37 1.67 -0.03
H -3.24 1.39 1.45
H -1.37 -0.54 1.78
H -1.12 1.12 2.29
H 0.01 1.65 0.17
H 1.13 0.07 2.37
H 1.97 1.64 -0.81
H 3.44 0.68 -0.95
H 1.63 -0.06 -2.47
H 3.34 -1.71 -1.72
H 2.32 -2.12 -0.32
H 1.77 -2.49 -1.96

Saddle point (Å), 50.4 kcal/mol above the start
C -3.17 -0.38 0.50
C -2.56 0.97 0.85
C -1.26 0.87 1.66
C 0.01 0.83 0.87
C 1.11 0.12 1.30
N 2.31 0.05 0.68
C 2.48 0.70 -0.44
C 1.36 -0.54 -1.87
C 2.20 -1.79 -1.85
S -0.19 -0.53 -1.29
H -3.39 -0.94 1.41
H -4.09 -0.26 -0.05
H -2.49 -0.99 -0.10
H -2.38 1.55 -0.06
H -3.29 1.54 1.44
H -1.30 0.01 2.34
H -1.18 1.76 2.30
H 0.13 1.62 0.14
H 0.99 -0.53 2.15
H 1.88 1.56 -0.73
H 3.45 0.61 -0.92
H 1.62 0.21 -2.61
H 3.25 -1.56 -2.04
H 2.11 -2.29 -0.90
H 1.86 -2.47 -2.64

Product (Å), 35.1 kcal/mol from the start
C -2.03 -0.97 1.05
C -2.17 0.54 1.20
C -0.90 1.20 1.75
C 0.24 1.13 0.79
C 1.36 0.42 0.99
N 2.39 0.28 0.04
C 2.88 1.33 -0.47
C 0.32 -0.61 -2.48
C 0.59 -1.98 -1.96
S -1.14 0.07 -2.65
H -1.82 -1.44 2.01
H -2.95 -1.40 0.65
H -1.22 -1.22 0.37
H -2.41 0.99 0.23
H -3.00 0.78 1.87
H -0.62 0.73 2.69
H -1.11 2.25 1.97
H 0.12 1.63 -0.17
H 1.49 -0.17 1.89
H 2.57 2.33 -0.15
H 3.63 1.24 -1.24
H 1.20 -0.04 -2.75
H 1.22 -1.90 -1.07
H -0.33 -2.50 -1.72
H 1.16 -2.55 -2.69

Changing bonds at start, saddle and product (Å; atoms numbered as listed): C4–S10 1.83, 2.56, 3.85; C7–C8 1.53, 2.21, 3.79